Calculated reactions, lowest barriers found (gas phase, no zero-point energy; products apart; ±3 kJ/mol)

Start: O=C(/C=C/CO)B(O)O
1. OB(O)/C(O)=C/C1CO1; ΔE = 52 kJ/mol   Ea = 212 kJ/mol
2. O=C(CC1CO1)B(O)O; ΔE = 57 kJ/mol   Ea = 280 kJ/mol
3. OCC=C=C(O)B(O)O; ΔE = 79 kJ/mol   Ea = 284 kJ/mol  ([1,3] hydrogen shift)
4. O=C1B(O)OC1CCO; ΔE = 75 kJ/mol   Ea = 329 kJ/mol
5. O/C=C\C=C(\O)B(O)O; ΔE = -1 kJ/mol   Ea = 369 kJ/mol  ([1,5] hydrogen shift)
6. C=CC(=O)B(O)O.C=O; ΔE = 86 kJ/mol   Ea = 399 kJ/mol  (loss of formaldehyde)